Calculated reactions (gas phase, no zero-point energy; products apart; closed-shell steps only; machine-learned potential)

COP(N)/C=N/C(=[CH2:1])[CH2:2][CH2:3][CH3:4]>>COP(N)/C=N/C([CH3:1])=[CH2:2].[CH2:3]=[CH2:4]
broken C2–C3, C4–H5; formed C1–H5
Ea = 249 ± 3 kJ/mol; ΔE = 108 ± 3 kJ/mol

CCCC(/N=[CH:2]/P(OC)[NH2:3])=[CH2:1]>>CCC/C(=N/[CH:2]1P(OC)[NH:3]1)[CH3:1]
broken N3–H4; formed C1–H4, C2–N3
Ea = 264 ± 3 kJ/mol; ΔE = 38 ± 3 kJ/mol


CC/C(=[CH:1]/C)[O:2][CH:3](C)N=[S:4]>>CCC([CH:1](C)[S:4]/N=[CH:3]/C)=[O:2]
broken O2–C3; formed C1–S4
Ea = 4 ± 9 kJ/mol; ΔE = -156 ± 9 kJ/mol